Calculated relative energies of isomers, kcal/mol (gas phase, electronic energies; best shapes found; from a machine-learned potential)

CC1=NO[C@H](F)[C@H](S)O1 < CC(=O)NOC(F)C=S < CC(=O)NO/C(F)=C\S < C/C(O)=N\OC(F)C=S < CC1(O)NOC(F)=CS1 < C=C(O)NOC(F)C=S
0.0, 7.3 ± 0.6, 8.1 ± 0.6, 9.1 ± 0.6, 10.7 ± 0.7, 28.5 ± 0.6

COC(=O)/C=C/N < COC(N)C=C=O < COC1C=C(O)N1
0.0, 29.2 ± 0.5, 47.2 ± 0.5

O=CCCC(=O)C(=O)Cl < C=CCOC(=O)C(=O)Cl < O=C(Cl)C(=O)OC1CC1
0.0, 7.4 ± 0.6, 14.8 ± 0.6

C=N[C@@]1(C)OCC[C@@H]1F < C/C(O)=N\CC/C=C/F < C/C(O)=N/CC/C=C/F < C=C[C@H](F)[C@](C)(O)N=C < C=N[C@@]1(C)O[C@@H](C)[C@@H]1F
0.0, 1.1 ± 0.6, 2.5 ± 0.6, 11.0 ± 0.6, 13.8 ± 0.6

OC/C=C/c1ccc(F)cc1 < O/C=C/C=C1\C=CC(F)=CC1 < FC1=CC/C(=C\C2CO2)C=C1 < OCC1=C[C@@]12C=C[C@H](F)C=C2
0.0, 24.9 ± 0.8, 42.2 ± 0.8, 63.4 ± 0.8

COP/C=C\C#N < CO/P=C/C=C=N < COP1=CC=1C=N < COPC=C=C=N < COP1=CC=1[C]N
0.0, 17.7 ± 0.5, 22.0 ± 0.5, 37.8 ± 0.5, 47.8 ± 0.5

Cl[C@H]1CCO[C@H]1Cl < CCC(Cl)(Cl)C=O < ClC1(Cl)CCOC1 < Cl[C@H]1COC[C@H]1Cl < C=CC(Cl)(Cl)CO
0.0, 2.0 ± 0.5, 5.3 ± 0.5, 5.6 ± 0.5, 13.1 ± 0.5

CC(=O)/C(C)=N/C=O < C=C(O)/C(C)=N/C=O < C=C(O)C(=C)/N=C\O
0.0, 5.4 ± 0.6, 16.0 ± 0.6

FC1=[C-][S+]=C2SSCC12 < FC#CSC1=CCSS1 < F/C=[C-]/[S+]=c1\ccss1 < FC#CSC(=S)/C=C\S < FC#CSC(=S)C1CS1 < FC#CSC(=S)CC=S
0.0, 0.6 ± 0.7, 3.7 ± 0.7, 7.2 ± 0.7, 9.3 ± 0.7, 12.5 ± 0.7

C[C@H]1S[C@H]1N < CC(S)C=N < C/C(S)=C\N
0.0, 0.4 ± 0.3, 0.7 ± 0.3